Computed reactions and their energies (gas phase, electronic energies; relative to separate molecules; products apart, ions in contact; closed-shell steps only; from a machine-learned potential)

product, reaction energy (kJ/mol)

Reactions of C=CC(C)F.CC1=C(S)CS1
C[C@H](F)[C@@H](C)[C@]1(C)SCC1=S	-117 ± 3  (addition)
C/C(F)=C/C[C@]1(C)SC[C@H]1S	-110 ± 3  (addition)
C[C@H](F)[C@@H](C)[C@@]1(C)SC=C1S	-87 ± 3  (addition)

---

Reactions of C=C(CO)[C@H](C)[C@H](C)Cl
C=CC(C)C(=C)CO.Cl	+87 ± 3  (loss of hydrogen chloride)
C/C=C(\C)CO.C=CCl	+108 ± 3
C[C@H](Cl)[C@@H](C)[C@@]1(C)CO1	+30 ± 3

---

Reactions of C#CC(S)C=C.O=c1occoc1=O
C=CC(S)=C=CC1(O)OC=COC1=O	-77 ± 4  (addition)
C#C/C(S)=C\CC1COC(=O)C(=O)O1	-134 ± 4  (addition)

---

Reactions of COC1C(N)=C(C)N1C=O
CO/C=C(N)/C(C)=N/C=O	-49 ± 3  (ring opening)
C=C=C(N)C(/N=C/O)OC	+64 ± 3

---

Reactions of CS[C@H]1CON[C@@]1(N)F
CSC1CON=C1N.F	+9 ± 3  (loss of hydrogen fluoride)
CSC1CONC1=N.F	+42 ± 3  (loss of hydrogen fluoride)
CSC(CO[NH-])C(=[NH2+])F	+286 ± 9  (ring opening)
C=C(SC)C(N)(F)NO	+44 ± 3

---

Reactions of C[C@@H](O)[C@H](C)SC(=O)CO
C/C=C(/C)O.OCC(O)=S	+108 ± 3
C=CC(C)O.OCC(O)=S	+136 ± 3
C/C=C(/C)SC(=O)CO.O	+58 ± 3  (loss of water)
C=CC(C)SC(=O)CO.O	+68 ± 3  (loss of water)
C[C@@H](O)[C@H](C)S/C(O)=C\O	+74 ± 3  ([1,3] hydrogen shift)
CO.C[C@H]1OC(=O)S[C@H]1C	+12 ± 3  (loss of methanol)
CC=O.CCSC(=O)CO	+64 ± 3  (loss of acetaldehyde)

---

Reactions of C=C(F)C(=C)Br.FC1=NCC1S
FC1=C(Br)C[C@]2(F)[C@H](S)CN2C1	-156 ± 4  ([4+2] cycloaddition)
FC1=C(Br)CN2C[C@H](S)[C@]2(F)C1	-158 ± 4  ([4+2] cycloaddition)
C=C(Br)C(C)(F)N1CC(S)=C1F	-64 ± 4  (addition)
C=C(F)C(C)(Br)N1CC(S)=C1F	-54 ± 4  (addition)
C=C(F)[C@](C)(Br)[C@@]1(F)N=C[C@H]1S	-75 ± 4  (addition)

---

Reactions of C#CCC/C(O)=[O+]/COC(F)(F)F
C=C1CC/C(=[O+]/COC(F)(F)F)O1	-92 ± 4
C#CCCC(O)(F)[O+]=C.O=C(F)F	+82 ± 4
C=C=C[OH+]C(=C)OCOC(F)(F)F	+239 ± 4  ([3,3] sigmatropic shift)
FC(F)(F)OC/[O+]=C1\C=C=CC1.O	+212 ± 9  (loss of water)

---

Reactions of CSC1N=NO1.N#CC(O)(F)CC#[N+][O-]
CSC1=NN(C(=N)C(O)(F)CC#[N+][O-])O1	-46 ± 4  (addition)
CSC1N=NO1.F.N#CC(=O)CC#[N+][O-]	+44 ± 4  (loss of hydrogen fluoride)

---

Reactions of C=NC#CC(=O)O
OC1=C=C=NCO1	+187 ± 2  (ring closure (ring of 6))
C=NC(O)=C=C=O	+11 ± 2  ([1,3] shift of a group)
C#CN=C.O=C=O	-28 ± 2  (loss of carbon dioxide)
O=C=C=C=NCO	+1 ± 2  ([1,5] shift of a group)
OC(O)=C=C1C=N1	+196 ± 2

---

Reactions of C=C1O[C@H]2CC[C@@H]1CO2
CC(=O)C1CC=COC1	-10 ± 2
C=C1OC=CCC1CO	+51 ± 2
C=C=O.C=CCCC=O	+131 ± 2  (loss of ketene)
C[C@@]12O[C@H]3C[C@@H]1[C@@H]2CO3	+32 ± 2
C#C[C@@H]1CC[C@H](O)OC1	+89 ± 2
C=C1OCCCC1C=O	+25 ± 2

---

Reactions of CC1=C2C=CB[C@H](C[C@H]1N)O2
C=C1C2=[O+][C@H]([BH2-]C=C2)C[C@H]1N	+154 ± 3  ([1,6] hydrogen shift)
CC1=C2C=CBC(C=C1)O2.N	+69 ± 3  (loss of ammonia)
CC1C2=[O+]C3[BH-](C=C2)C3C1N	+91 ± 3